[4+2] cycloaddition, calculated reaction energy and barrier (gas phase, electronic energies; relative to separate molecules)

(reaction energy, barrier; kJ/mol)
C=C=C=C=NO.NCC=O | NCC1OCC#C/C1=N\O | -18 ± 3 | 133 ± 3
C=C1C=[NH+][BH2-]C1.FC1=CN=CC1 | F[C@@]12C=N[C@@H](C[C@]13C=[NH+][BH2-]C3)C2 | -131 ± 4 | 52 ± 4
C=Nc1conc1C.CC(=O)C1C=C1 | CC(=O)[C@@H]1[C@H]2CN=C3C(C)=NO[C@H]3[C@H]21 | -260 ± 4 | 39 ± 4
BrC1=CC1Br.N#CN=C=O | O=C1N=C=N[C@@]2(Br)[C@H](Br)[C@@H]12 | -48 ± 3 | 86 ± 3
BrC1=CC1Br.N#CN=C=O | O=C1N=C=N[C@@H]2[C@@H](Br)[C@]12Br | -41 ± 3 | 94 ± 3
C=Nc1conc1C.CC(=O)C1C=C1 | C=NC1=C(C)N2O[C@@H]1[C@@H]1[C@H](C(C)=O)[C@@H]12 | -61 ± 4 | 125 ± 4
C=C=C1CCO1.C=c1nnn(C)c1=C=N | C=C1C(=N)c2c(nnn2C)CC12CCO2 | -429 ± 4 | 24 ± 4
C#C/C(C)=C\Cl.C=NC1C=N1 | C=N[C@@H]1[C@H]2C=C=C(C)[C@H](Cl)N21 | -111 ± 3 | 98 ± 3
C=NC(C)O.O=NC1=CCS1 | C[C@@H](O)N1C[C@@H]2CSC2=NO1 | -73 ± 9 | 98 ± 9
C1=C2NOC2=CS1.C[C@@H]1C=N[C@H]1Cl | C[C@@H]1[C@H]2[C@H]3S[C@H](C4=C3NO4)N2[C@H]1Cl | -42 ± 4 | 112 ± 4